Calculated reactions, lowest barriers found (electronic energies, gas phase; products apart, ions in contact; from a machine-learned potential)

# NO[C@@H](Cl)[C@@H]1C[C@@H]1N
- NO/C=C\CC=[NH2+].[Cl-]: activation energy 77 ± 2 kJ/mol; ΔE 22 ± 2 kJ/mol


# C/C=C(\SC[SiH2]C)C(C)[SiH3]
- C=[SiH]C.CCC(=S)C(C)[SiH3]: activation energy 220 ± 3 kJ/mol; ΔE 151 ± 3 kJ/mol
- CC[C@@]1(SC[SiH2]C)[SiH2][C@H]1C: activation energy 232 ± 3 kJ/mol; ΔE 39 ± 3 kJ/mol
- C=CC(=S)C(C)[SiH3].C[SiH2]C: activation energy 276 ± 3 kJ/mol; ΔE 61 ± 3 kJ/mol
- C[SiH2]CSC1[C@@H](C)[SiH2][C@@H]1C: activation energy 285 ± 9 kJ/mol; ΔE -19 ± 3 kJ/mol
- C/C=C(\S[SiH](C)C)C(C)[SiH3]: activation energy 309 ± 3 kJ/mol; ΔE -120 ± 3 kJ/mol
- CC=C=C(C)[SiH3].C[SiH2]CS: activation energy 331 ± 3 kJ/mol; ΔE 129 ± 3 kJ/mol


# CC1SN(C[SiH3])CN1C
- C/C=N/C.C=[N+]([S-])C[SiH3]: activation energy 127 ± 3 kJ/mol; ΔE 118 ± 3 kJ/mol
- CC1S[NH+](C[SiH2-])CN1C: activation energy 238 ± 3 kJ/mol; ΔE 200 ± 3 kJ/mol
- CC1S[SiH2]CNCN1C: activation energy 252 ± 3 kJ/mol; ΔE -141 ± 3 kJ/mol
- C=CSN(C[SiH3])CNC: activation energy 306 ± 3 kJ/mol; ΔE 68 ± 3 kJ/mol
- C[SiH2]N1CN(C)C(C)S1: activation energy 307 ± 9 kJ/mol; ΔE -118 ± 3 kJ/mol


# C=C=C(N)C(C)(O)CO
- C=C[C@@]1(N)O[C@]1(C)CO: activation energy 151 ± 3 kJ/mol; ΔE -21 ± 3 kJ/mol
- C=C[C@@]1(N)OC[C@]1(C)O: activation energy 151 ± 3 kJ/mol; ΔE -30 ± 3 kJ/mol
- CC#CN.CC(=O)CO: activation energy 194 ± 3 kJ/mol; ΔE 62 ± 3 kJ/mol
- C=C(O)CO.CC#CN: activation energy 261 ± 3 kJ/mol; ΔE 117 ± 3 kJ/mol
- CC1=C(N)C(C)(CO)O1: activation energy 297 ± 3 kJ/mol; ΔE -11 ± 3 kJ/mol
- C=C=CN.CC(=O)CO: activation energy 353 ± 3 kJ/mol; ΔE 64 ± 3 kJ/mol
- C.C=C=C(N)C(=O)CO: activation energy 361 ± 3 kJ/mol; ΔE 28 ± 3 kJ/mol


# C#CSC(C)(N)N=C1CC1
- C=C=S.CC(=N)N=C1CC1: activation energy 84 ± 3 kJ/mol; ΔE 4 ± 3 kJ/mol
- C/C(N)=N\C1(C=C=S)CC1: activation energy 98 ± 3 kJ/mol; ΔE -154 ± 3 kJ/mol
- C#CS.C/C(N)=N/C1=CC1: activation energy 141 ± 3 kJ/mol; ΔE 106 ± 3 kJ/mol
- C=C(N)N=C1CC1.C=C=S: activation energy 143 ± 3 kJ/mol; ΔE 30 ± 3 kJ/mol


# CC1CN1C=C=O
- C=CC/N=C\C=O: activation energy 148 ± 2 kJ/mol; ΔE -54 ± 2 kJ/mol
- C=C(C)/N=C\C=O: activation energy 151 ± 9 kJ/mol; ΔE -89 ± 2 kJ/mol
- C/C=C/N=C\C=O: activation energy 153 ± 9 kJ/mol; ΔE -83 ± 2 kJ/mol
- C=CC/N=C/C=O: activation energy 175 ± 2 kJ/mol; ΔE -78 ± 2 kJ/mol
- CC1CC(=O)C=N1: activation energy 176 ± 9 kJ/mol; ΔE -196 ± 2 kJ/mol
- C=CCNC=C=O: activation energy 243 ± 2 kJ/mol; ΔE -33 ± 2 kJ/mol
- C=C/N=C\C(C)=O: activation energy 272 ± 9 kJ/mol; ΔE -98 ± 2 kJ/mol